Computed barriers and reaction energies (gas phase, electronic energies; products apart, ions in contact; ±0.3 kcal/mol)

CC(C)[CH2:1][CH2:2][O:3]C=[O:4]>>C(=[O:3])[OH:4].CC(C)[CH:1]=[CH2:2]
broken C1–H5, C2–O3; formed O4–H5
reaction energy 15.8 kcal/mol; barrier 53.7 kcal/mol

CC(C)CC[O:1][CH:2]=O>>CC(C)CC[OH:1].[O+]#[C-:2]
broken O1–C2, C2–H3; formed O1–H3
reaction energy 13.4 kcal/mol; barrier 72.1 kcal/mol

CC(C)C[CH2:1][O:2][CH:3]=O>>CC(C)C[CH:1]=[O:2].O=[CH2:3]
broken C1–H4, O2–C3; formed C3–H4
reaction energy 31.5 kcal/mol; barrier 76.1 kcal/mol

CC(C)C[CH2:1][O:2][CH:3]=O>>CC(C)C[CH3:1].O=[C:3]=[O:2]
broken C1–O2, C3–H4; formed C1–H4
reaction energy -18.8 kcal/mol; barrier 82.6 kcal/mol

CC(CC[O:1][CH:2]=O)[CH3:3]>>CC(CC[OH:1])[CH2:3][CH:2]=O
broken O1–C2, C3–H4; formed O1–H4, C2–C3
reaction energy 14.1 kcal/mol; barrier 85.9 kcal/mol

C[CH:3](C)CCO[CH:1]=[O:2]>>C[C:3]1(C)CCO[CH:1]1[OH:2]
broken C3–H4; formed C1–C3, O2–H4
reaction energy 3.2 kcal/mol; barrier 87.2 kcal/mol


C[C:1](=[OH+])[CH2:2]c1ccccc1>>C[CH:1](O)[CH+:2]c1ccccc1
broken C2–H3; formed C1–H3
reaction energy 18.8 kcal/mol; barrier 37.0 kcal/mol

[OH+]=[C:2]([CH3:1])[CH2:3][c:4]1ccccc1>>[OH+]=[C:2]([CH2:3][CH3:1])[c:4]1ccccc1
broken C1–C2, C3–C4; formed C1–C3, C2–C4
reaction energy -3.9 kcal/mol; barrier 57.4 kcal/mol

[OH+]=[C:2]([CH3:1])[CH2:3]c1ccccc1>>[OH+]=[CH:2][CH2:1][CH2:3]c1ccccc1
broken C1–H4, C2–C3; formed C1–C3, C2–H4
reaction energy 12.9 kcal/mol; barrier 61.9 kcal/mol

CC(=[OH+:1])[CH2:2]c1ccccc1>>C/C([OH2+:1])=[CH:2]\c1ccccc1
broken C2–H3; formed O1–H3
reaction energy 31.7 kcal/mol; barrier 72.1 kcal/mol

c1ccc(C[C:2]([CH3:1])=[OH+:3])cc1>>[CH4:1].c1ccc(C[C:2]#[O+:3])cc1
broken C1–C2, O3–H4; formed C1–H4
reaction energy 22.3 kcal/mol; barrier 73.0 kcal/mol